Loss of hydrogen cyanide, calculated (electronic energies, gas phase; products apart; closed-shell steps only; machine-learned potential, ±3 kJ/mol)

(reaction energy; kJ/mol)
- C=NN1C=C([C@H](C)Br)[C@H]1C → C#N.C[C@H]1NC=C1[C@H](C)Br: -47
- CN(C(=O)F)C(C)(C)C=N → C#N.CC(C)N(C)C(=O)F: 29
- N=CC1CCNCO1 → C#N.C1CNCOC1: 39
- C=NP(/N=C/Br)OC → C#N.CO/P=N\CBr: 43
- C#C[SiH](C)NCC#N → C#C[Si-](C)[NH+]=C.C#N: 261
- C/C=C(/Cl)C#CCC=N → C#N.C=C=C/C(Cl)=C\C: 39
- CC(Cl)(C=N)N=C=O → C#N.C/C(Cl)=N/C=O: 91
- C=NN1C=C([C@H](C)Br)[C@H]1C → C#N.C[C@H]1N=C[C@@H]1[C@H](C)Br: -74